Isomers by computed energy, kcal/mol (electronic energies, gas phase; best shapes found; machine-learned potential)

| isomer | energy |
|---|---|
| C[C@@H](Cl)[C@H](N)CC(C)(C)F | 0.0 |
| C[C-](Cl)C([NH3+])CC(C)(C)F | 59.3 ± 0.7 |
| C[C@@H](Cl)[C@H]([NH3+])[CH-]C(C)(C)F | 78.1 ± 0.7 |

| isomer | energy |
|---|---|
| COC1=C(CO)CC(N)=N1 | 0.0 |
| COC1=N[C@@H](N)C[C@@]12CO2 | 15.6 ± 0.7 |
| COC(=N)C1(CC=N)CO1 | 26.6 ± 0.7 |
| CO[C@@]1(/N=C\N)C[C@@]12CO2 | 55.9 ± 0.7 |

| isomer | energy |
|---|---|
| S=C1BSC1 | 0.0 |
| B1S[C@@H]2S[C@H]12 | 4.5 ± 0.3 |
| B1SC12CS2 | 11.8 ± 0.3 |
| SC1=CSB1 | 12.9 ± 0.4 |
| [S-]BC1=[S+]C1 | 32.8 ± 2.0 |

| isomer | energy |
|---|---|
| C/C=N/C(F)/C=N\C | 0.0 |
| C=CNC(F)/C=N\C | 3.7 ± 0.6 |
| C=N[C@@H]1[C@H](C)N[C@H]1F | 4.4 ± 0.6 |
| C=N[C@@H]1[C@H](F)N1CC | 16.6 ± 0.6 |
| C=CN1[C@@H](F)[C@@H]1NC | 22.6 ± 0.6 |